Isomers, calculated energies in kJ/mol (electronic energies, gas phase; best shapes found; machine-learned potential, ±3 kJ/mol)

C[C@H](S)[C@@H]1CCNC1(C)C < C=C(C(C)S)C(C)(C)NC < CNCC(=C(C)C)C(C)S
0, 74, 77